Calculated reactions (electronic energies, gas phase; closed-shell steps only; machine-learned potential)

{"reactant": "C#CC(C)(CN)C(=S)Cl", "reactions_kcal_mol": [{"product": "C=C=C(C)C(=S)Cl.C=N", "barrier": 40, "error": 1}, {"product": "C=C1NCC1(C)C(=S)Cl", "barrier": 74, "error": 1}]}

{"reactant": "CNC(=O)SC(C)(C)Cl", "reactions_kcal_mol": [{"product": "C/N=C(/O)SC(C)(C)Cl", "barrier": 49, "error": 1, "type": "[1,3] hydrogen shift"}, {"product": "C=C(C)Cl.CNC(O)=S", "barrier": 51, "error": 1}, {"product": "CC(C)(S)Cl.CN=C=O", "barrier": 51, "error": 1}, {"product": "C=C(C)Cl.CNC(=O)S", "barrier": 65, "error": 1}]}

{"reactant": "N[C@H]1OCC[C@@H]1/C=C\\F", "reactions_kcal_mol": [{"product": "N=CC(/C=C\\F)CCO", "barrier": 57, "error": 1}, {"product": "N/C=C(\\C=C/F)CCO", "barrier": 70, "error": 1}]}

{"reactant": "CS(=O)([O-])=C1C(=O)NC(=O)C1C[N+](=O)[O-]", "reactions_kcal_mol": [{"product": "CS(=O)([O-])=C1C(=O)NC(=O)C1/C=[N+](\\[O-])O", "barrier": 69, "error": 1, "type": "[1,3] hydrogen shift"}]}

{"reactant": "S=C1CC=NC1Br", "reactions_kcal_mol": [{"product": "Br.S=C1C=CN=C1", "barrier": 39, "error": 1, "type": "loss of hydrogen bromide"}, {"product": "S=C1C=NC(Br)C1", "barrier": 40, "error": 2, "type": "[1,3] shift of a group"}, {"product": "[S-]C1CC=[N+]=C1Br", "barrier": 51, "error": 1, "type": "[1,2] hydrogen shift"}, {"product": "SC1=CC=NC1Br", "barrier": 60, "error": 1, "type": "[1,3] hydrogen shift"}, {"product": "SC1=C(Br)N=CC1", "barrier": 67, "error": 1, "type": "[1,3] hydrogen shift"}, {"product": "[C-]#[N+]C(Br)C(C)=S", "barrier": 77, "error": 1}]}

{"reactant": "C=N[C@H](F)OC(=O)[C@@H](C)CC", "reactions_kcal_mol": [{"product": "CCC(C)C(=O)OC/N=C/F", "barrier": 32, "error": 1, "type": "[3,3] sigmatropic shift"}, {"product": "C=NC(=O)F.CCC(C)C=O", "barrier": 65, "error": 1}]}

{"reactant": "CNC(N)(O)S/C=C\\O", "reactions_kcal_mol": [{"product": "C/[NH+]=C(\\N)O.O/C=C\\[S-]", "barrier": 10, "error": 1, "type": "dissociation"}, {"product": "CNC(N)=O.O/C=C\\S", "barrier": 10, "error": 1}, {"product": "CN.NC(=O)S/C=C\\O", "barrier": 37, "error": 1, "type": "loss of methylamine"}, {"product": "CNC(=O)S/C=C\\O.N", "barrier": 40, "error": 1, "type": "loss of ammonia"}]}

{"reactant": "CCN1CNC1C", "reactions_kcal_mol": [{"product": "C/C=N\\CC.C=N", "barrier": 51, "error": 2, "type": "retro-[2+2] cycloaddition"}, {"product": "C/C=N/CC.C=N", "barrier": 52, "error": 2, "type": "retro-[2+2] cycloaddition"}, {"product": "C=NCC.CC=N", "barrier": 58, "error": 1, "type": "retro-[2+2] cycloaddition"}, {"product": "C=C.CC1NCN1", "barrier": 74, "error": 1, "type": "loss of ethylene"}, {"product": "C.CCN1C=NC1", "barrier": 92, "error": 1, "type": "loss of methane"}]}

{"reactant": "FC[C@]12ON[C@H]1[C@H]2[SiH3]", "reactions_kcal_mol": [{"product": "N=CC([SiH3])C(=O)CF", "barrier": 29, "error": 2}]}

{"reactant": "C/C=[NH+]/[BH2-]O", "reactions_kcal_mol": [{"product": "CCNBO", "barrier": 27, "error": 1, "type": "[1,3] hydrogen shift"}, {"product": "C/C=N/[BH2-][OH2+]", "barrier": 31, "error": 1, "type": "[1,3] hydrogen shift"}, {"product": "BNC(C)O", "barrier": 31, "error": 1, "type": "[1,3] shift of a group"}, {"product": "C/C=N/BO.[H][H]", "barrier": 45, "error": 1, "type": "loss of hydrogen"}]}

{"reactant": "FCCC1(F)CCCS1", "reactions_kcal_mol": [{"product": "F.FCCC1=CCCS1", "barrier": 49, "error": 1, "type": "loss of hydrogen fluoride"}, {"product": "C=CC1(F)CCCS1.F", "barrier": 64, "error": 1, "type": "loss of hydrogen fluoride"}, {"product": "FC/C=C(\\F)CCCS", "barrier": 73, "error": 1}, {"product": "FC/C=C(/F)CCCS", "barrier": 76, "error": 1}, {"product": "FCC/C(F)=C/CCS", "barrier": 79, "error": 1}, {"product": "C=CCC(F)(S)CCF", "barrier": 81, "error": 2}, {"product": "FCCCC(=S)CCF", "barrier": 82, "error": 1}, {"product": "FC[C@H]1SCCC[C@@H]1F", "barrier": 104, "error": 1}]}

{"reactant": "COC1=C(CO)NCC=C1", "reactions_kcal_mol": [{"product": "COC1=CCCN=C1CO", "barrier": 45, "error": 1, "type": "[1,5] hydrogen shift"}, {"product": "COC1=CCCNC12CO2", "barrier": 64, "error": 1}, {"product": "COC1=C[C@H]2CN2[C@H]1CO", "barrier": 69, "error": 1}, {"product": "C=O.COC1=CNCC=C1", "barrier": 77, "error": 2, "type": "loss of formaldehyde"}, {"product": "C=[O+][C-]1C=CCNC1CO", "barrier": 80, "error": 2, "type": "[1,4] hydrogen shift"}]}